Isomers, calculated energies in kcal/mol (gas phase, no zero-point energy; best shapes found; ±0.6 kcal/mol)

CCC1=NCC(C)C1  0.0
CCC1=NCCCC1  1.4
C=N[C@H]1CC[C@H](C)C1  10.7
C=CCC/N=C/CC  24.5
C=CCC(CC)N=C  26.7

CO[C@H](B(C)C)[C@H](C)C(N)=S  0.0
CO[C@H](B(C)C)[C@H](C)C(=N)S  11.9
COC(B(C)C)/C(C)=C(\N)S  13.7